[1,3] shift of a group, calculated barrier (gas phase, no zero-point energy; closed-shell steps only; machine-learned potential)

(barrier; kcal/mol)
O=CC1=CN(O)CC1 | O=CC1(/C=N/O)CC1 | 59.6 ± 2.1
C=C1SC1(C)SCBr | CC1(SCBr)CC1=S | 30.0 ± 0.6
O=C(Cl)OC1=NCCC1F | O=C(Cl)N1CCC(F)C1=O | 29.6 ± 0.7
S=C=C1C#CC=N1 | S=C=C=C=C1C=N1 | 35.5 ± 2.1
FC(F)/C=C/S | F/C=C/C(F)S | 61.6 ± 0.4
C=C[C@@]1(C=O)C[C@@H]1F | O=CC1=CCC(F)C1 | 38.0 ± 2.1